Computed reactions, easiest found (gas phase, electronic energies; relative to separate molecules; machine-learned potential, ±0.8 kcal/mol)

reaction, barrier, reaction energy (kcal/mol)
CC1=CC(=O)O1.NC1(N)CC1=O>>C=C1OC(=O)[C@H]1[C@@]1(O)CC1(N)N,20.2,-41.7
CC1=CC(=O)O1.NC1(N)CC1=O>>C=C1OC(=O)[C@H]1O[C@H]1CC1(N)N,41.4,-25.0